Calculated reaction energies (gas phase, electronic energies; products apart; closed-shell steps only; ±0.02 eV)

**NC=C=C(O)CS**

| product | reaction energy (eV) |
|---|---|
| N/C=C\C1(O)CS1 | -0.74 |
| N/C=C/C(=O)CS | -1.33 |
| [NH3+]C=C=C([O-])CS | 1.42 |
| N=CC#CCS.O | 0.63 |
| N=C/C=C(/O)CS | -0.86 |
| C=C(O)C#CN.S | 0.92 |

**FC1(C2=CCO2)CC1**

| product | reaction energy (eV) |
|---|---|
| C=CC(=O)C1(F)CC1 | -1.25 |
| C=C(CF)C1=CCO1 | -0.41 |
| CC/C(F)=C1/C=CO1 | -0.24 |
| C=C/C(F)=C1\CCO1 | -0.59 |
| C#CC1(F)CC1.C=O | 1.01 |
| C1=C(C2=CCO2)C1.F | 1.48 |

**O=CC=C=C(O)Cl**

| product | reaction energy (eV) |
|---|---|
| O=C(Cl)C1=CC1O | 0.32 |
| O/C(Cl)=C1/C=CO1 | 0.53 |
| O=C/C=C\C(=O)Cl | -1.38 |
| Cl.O=C=C=CC=O | 0.42 |
| OC=C=C=C(O)Cl | 0.71 |
| O=CC#CC(=O)Cl.[H][H] | 1.08 |

**CC1=NCC=CC1(C)C**

| product | reaction energy (eV) |
|---|---|
| C=CC=C(C)C.CC#N | 0.76 |
| C.Cc1cccnc1C | -0.60 |
| C=C1NCC=CC1(C)C | 0.31 |
| CC1N=CC=CC1(C)C | 0.05 |

**CCO/C=C(\C=S)SNC**

| product | reaction energy (eV) |
|---|---|
| CCOC(NC)C1=CSS1 | -0.51 |
| C=N.CCOCC(=S)C=S | 0.81 |
| C=C.CNSC(C=O)C=S | 0.80 |
| CCS/C=C(\C=O)SNC | -0.65 |
| C=N.CCOCC1=CSS1 | 0.50 |

**CC1N=CCOC1=S**

| product | reaction energy (eV) |
|---|---|
| C=C/N=C/C.O=C=S | -0.35 |
| C=C/N=C\C.O=C=S | -0.19 |
| CC1=C(S)OCC=N1 | 0.25 |
| C.S=c1cncco1 | 0.47 |
| CC(C=S)/N=C\C=O | 0.78 |
| CC(=C=S)/N=C\CO | 1.11 |

**S=C1N2NC12Cl**

| product | reaction energy (eV) |
|---|---|
| [S-]C1=N[NH+]=C1Cl | -0.29 |
| N=C(Cl)N=C=S | -3.55 |
| N=NC(Cl)=C=S | -1.28 |

**C=CC(Cl)OCOC**

| product | reaction energy (eV) |
|---|---|
| C/C=C\Cl.COC=O | -0.42 |
| C=C=COCOC.Cl | 1.50 |
| C=CC(Cl)OC.C=O | 0.72 |
| C=O.COC/C=C/Cl | 0.92 |